Calculated reactions, lowest barriers found (gas phase, electronic energies; reactants and products apart; closed-shell steps only)

reaction, reaction energy, barrier (kJ/mol)
CCC(C)(OC)C(=N)N>>C/C=C(\C)C(=N)N.CO  67 ± 3  251 ± 3
CCC(C)(OC)C(=N)N>>CCC(C)(C#N)OC.N  43 ± 3  271 ± 3
CCC(C)(OC)C(=N)N>>C.C=C.CC(=O)C(=N)N  90 ± 3  390 ± 3
CCC(C)(OC)C(=N)N>>CCC(C)OC.N=C=N  98 ± 3  413 ± 3
CCC(C)(OC)C(=N)N>>COC(C(=N)N)C(C)C  1 ± 3  559 ± 9
N/C=C(/O)C#CF>>N=CC(O)=C=CF  -89 ± 2  132 ± 2
N/C=C(/O)C#CF>>[NH2+]=CC([O-])=C=CF  -11 ± 2  234 ± 9
N/C=C(/O)C#CF>>NC=C=C=C(O)F  -37 ± 2  258 ± 2
N/C=C(/O)C#CF>>NCC(=O)C#CF  -24 ± 2  261 ± 2
N/C=C(/O)C#CF>>OC1=C=C(F)NC1  -67 ± 2  363 ± 3
C#CCC(=O)OC(=O)C=C>>C#CC=C=O.C=CC(=O)O  96 ± 2  150 ± 2
C#CCC(=O)OC(=O)C=C>>CC1C=C=CC(=O)OC1=O  -12 ± 2  215 ± 2
C#CCC(=O)OC(=O)C=C>>C=CC1OC=C=CC(=O)O1  113 ± 2  275 ± 2
CN1[C@@H]2N[C@@]21S.O=C1N=CC1F>>CN1[C@@H]2N([C@@]3(O)N=C[C@@H]3F)[C@@]21S  -52 ± 4  114 ± 4
CN1[C@@H]2N[C@@]21S.O=C1N=CC1F>>CN1[C@@H]2N[C@@]21S[C@@]1(O)N=C[C@@H]1F  -79 ± 4  158 ± 4
CN1[C@@H]2N[C@@]21S.O=C1N=CC1F>>CN1[C@@H]2N[C@@]21S[C@@H]1N=C(O)[C@H]1F  -102 ± 4  198 ± 4
C/C(C=O)=C(\C)C(C)F>>CC(=C/O)/C(C)=C(\C)F  17 ± 3  138 ± 3
C/C(C=O)=C(\C)C(C)F>>C/C(=C/O)[C@@]1(C)C[C@H]1F  90 ± 3  265 ± 3
C/C(C=O)=C(\C)C(C)F>>C=C(/C(C)=C\O)C(C)F  34 ± 3  282 ± 3
C/C(C=O)=C(\C)C(C)F>>C=C(C=O)/C(C)=C\C.F  56 ± 3  327 ± 3
C/C(C=O)=C(\C)C(C)F>>CC1=C(C)C(C)C1=O.F  32 ± 3  329 ± 3
C=C=C(ON)OCS>>C=CC(=O)ON.C=S  -110 ± 2  73 ± 2
C=C=C(ON)OCS>>C=C=C(O)ON.C=S  71 ± 2  193 ± 2
C=C=C(ON)OCS>>CC1=C(ON)OCS1  -149 ± 2  242 ± 2